Calculated relative energies of isomers, kcal/mol (electronic energies, gas phase; best shapes found)

| isomer | energy |
|---|---|
| CC(F)/C=N/S | 0.0 |
| CC(F)/C=N\S | 0.4 ± 0.4 |
| C=C(F)CNS | 8.6 ± 0.4 |
| CC(C)(F)N=S | 9.1 ± 2.0 |
| CC(F)CN=S | 16.4 ± 2.0 |
| CC1(F)CN1S | 16.6 ± 0.4 |

| isomer | energy |
|---|---|
| NCC(/C=N/CF)N=S | 0.0 |
| NC/C=C/N(CF)N=S | 6.5 ± 2.1 |
| FCN(CC1CN1)N=S | 15.6 ± 2.1 |
| [NH3+]C/[C-]=C/N(CF)N=S | 66.9 ± 2.1 |

| isomer | energy |
|---|---|
| C[C@@H]1CNC[C@@H](P)C1 | 0.0 |
| C=NCC(C)CCP | 16.7 ± 0.6 |
| C=NCC(P)CCC | 17.5 ± 0.6 |
| CC1C[NH2+]C[C-](P)C1 | 60.1 ± 0.6 |

| isomer | energy |
|---|---|
| CC1(C)CCC(O)S1 | 0.0 |
| CCC(C)(C)SC=O | 5.3 ± 0.6 |
| CC(C)(S)CCC=O | 11.2 ± 0.6 |
| CC(C)(S)C/C=C\O | 18.1 ± 0.6 |
| CC(C)=CCC(O)S | 18.2 ± 0.6 |
| C=C(C)CCC(O)S | 21.1 ± 0.6 |